Computed reactant, transition state and product (electronic energies, gas phase; machine-learned potential, ±0.6 kcal/mol)

COC(C)([SiH3])C(=O)Br → COC(C)([SiH3])Br.[C-]#[O+] (loss of carbon monoxide)

17
reactant, positions in Å
C 1.6 -1.4 -0.2
O 0.8 -0.5 -0.9
C -0.2 0.2 -0.2
C -0.8 1.2 -1.2
Si 0.4 1.1 1.4
C -1.4 -0.8 0.2
O -2.0 -0.7 1.2
Br -1.7 -2.2 -1.1
H 2.2 -0.9 0.5
H 0.9 -2.1 0.3
H 2.2 -1.9 -0.9
H -0.1 1.9 -1.4
H -1.7 1.7 -0.7
H -1.1 0.7 -2.1
H -0.6 2.0 1.8
H 0.7 0.1 2.5
H 1.6 1.8 1.0

17
transition state, 38.9 kcal/mol above the reactant
C 1.5 -1.4 -0.7
O 0.8 -0.2 -1.1
C 0.1 0.5 -0.3
C -0.3 1.8 -0.8
Si 0.2 0.3 1.7
C -2.0 -0.4 -0.4
O -3.0 -0.5 -0.9
Br -1.3 -2.3 1.3
H 2.5 -1.1 -0.4
H 0.9 -2.0 0.1
H 1.6 -2.0 -1.6
H 0.6 2.4 -0.8
H -1.1 2.2 -0.3
H -0.6 1.7 -1.9
H -1.1 0.6 2.2
H 1.1 -0.7 2.2
H 0.9 1.6 1.8

17
product, 3.9 kcal/mol relative to the reactant
C 1.9 -1.4 -0.5
O 1.1 -0.3 -0.9
C 0.2 0.1 0.0
C -0.6 1.3 -0.6
Si 0.8 0.5 1.8
C -3.9 0.3 -1.8
O -4.8 -0.5 -1.8
Br -1.3 -1.3 0.4
H 2.6 -1.0 0.3
H 1.4 -2.2 -0.1
H 2.5 -1.6 -1.3
H 0.2 2.1 -0.7
H -1.4 1.6 0.1
H -1.0 1.0 -1.5
H -0.3 1.1 2.5
H 1.2 -0.8 2.5
H 1.9 1.4 1.7

Bond lengths, start to saddle to product (Å; atoms in order): C3–C6 1.53, 2.24, 4.52; C6–Br8 1.96, 2.65, 3.82; C3–Br8 2.94, 3.40, 2.04


C[C@@]1(Cl)O[C@H]2N[C@H]21 → C/C(Cl)=C\NC=O

13
reactant, positions in Å
C -0.8 -0.8 1.3
C -0.2 0.4 0.6
Cl -0.7 1.9 1.4
O 1.3 0.3 0.6
C 1.3 0.5 -0.8
N 0.6 -0.6 -1.4
C -0.2 0.5 -0.9
H -1.9 -0.7 1.2
H -0.5 -0.9 2.3
H -0.6 -1.7 0.7
H 2.1 1.0 -1.2
H 0.7 -0.5 -2.4
H -0.8 1.1 -1.5

13
transition state, 37.4 kcal/mol above the reactant
C -0.8 -0.8 1.3
C -0.3 0.4 0.5
Cl -0.9 1.9 1.3
O 1.2 0.5 0.5
C 1.4 0.3 -0.8
N 0.5 -0.5 -1.4
C -0.6 0.5 -1.0
H -1.9 -0.8 1.4
H -0.3 -0.9 2.2
H -0.5 -1.7 0.7
H 2.3 0.6 -1.2
H 0.6 -0.6 -2.4
H -0.5 1.5 -1.3

13
product, -44.9 kcal/mol relative to the reactant
C -0.7 -0.6 1.3
C -1.0 0.5 0.4
Cl -2.2 1.7 1.0
O 2.0 0.1 0.4
C 1.7 -0.2 -0.8
N 0.5 0.0 -1.4
C -0.5 0.8 -0.8
H -1.6 -1.0 1.8
H -0.0 -0.2 2.1
H -0.2 -1.4 0.8
H 2.4 -0.8 -1.4
H 0.5 -0.2 -2.3
H -0.9 1.6 -1.4

Bond lengths, start to saddle to product (Å; atoms in order): C2–O4 1.44, 1.50, 3.08; C5–C7 1.46, 2.03, 2.46


C=N[C@](C)(O)[C@@H](C)NO → C=N.CC(=O)C(C)NO

21
reactant, positions in Å
C 1.1 1.9 1.1
N 0.3 2.0 0.2
C -0.3 0.8 -0.4
C 0.3 0.6 -1.8
O -1.7 1.1 -0.6
C -0.3 -0.5 0.5
C -1.3 -1.5 0.1
N 1.1 -1.0 0.4
O 1.1 -2.1 1.4
H 1.6 1.0 1.4
H 1.5 2.9 1.4
H -0.2 -0.2 -2.3
H 0.2 1.5 -2.4
H 1.4 0.4 -1.7
H -1.8 2.0 -0.7
H -0.4 -0.2 1.5
H -1.2 -2.4 0.7
H -2.3 -1.1 0.2
H -1.2 -1.8 -1.0
H 1.2 -1.5 -0.5
H 1.9 -1.9 1.9

21
transition state, 40.1 kcal/mol above the reactant
C 1.0 2.0 1.1
N 0.2 1.9 0.1
C -0.4 0.7 -0.5
C 0.2 0.5 -1.9
O -1.7 1.2 -0.5
C -0.3 -0.5 0.4
C -1.3 -1.6 0.0
N 1.1 -1.0 0.5
O 1.2 -2.1 1.4
H 1.6 1.2 1.4
H 1.1 3.0 1.6
H -0.3 -0.3 -2.4
H 0.1 1.4 -2.4
H 1.3 0.3 -1.8
H -0.9 2.3 -0.1
H -0.5 -0.2 1.4
H -1.2 -2.5 0.7
H -2.3 -1.2 0.1
H -1.1 -2.0 -1.0
H 1.3 -1.4 -0.4
H 1.9 -1.9 1.9

21
product, 7.7 kcal/mol relative to the reactant
C 1.5 2.2 1.4
N 0.8 2.4 0.4
C -0.9 0.3 -0.9
C 0.0 0.4 -2.1
O -1.9 1.0 -0.8
C -0.6 -0.7 0.2
C -1.5 -1.9 0.1
N 0.9 -1.0 0.2
O 1.1 -2.0 1.3
H 2.1 1.4 1.5
H 1.5 2.9 2.3
H 0.1 -0.6 -2.5
H -0.4 1.1 -2.8
H 1.0 0.7 -1.8
H 0.2 3.3 0.5
H -0.7 -0.2 1.2
H -1.3 -2.6 0.9
H -2.5 -1.5 0.2
H -1.4 -2.3 -0.9
H 1.0 -1.6 -0.6
H 1.8 -1.6 1.8

Bond lengths, start to saddle to product (Å; atoms in order): N2–C3 1.46, 1.54, 2.95; O5–H15 0.96, 1.43, 3.30; N2–H15 2.18, 1.17, 1.02